Computed reactions, easiest found (electronic energies, gas phase; relative to separate molecules; ±3 kJ/mol)

reaction, reaction energy, barrier (kJ/mol)
CC(=C=O)CC(=O)O.CNC >> CC(=C=O)CC(O)(O)N(C)C  -3  137